Computed reactions and their energies (gas phase, electronic energies; ±0.6 kcal/mol)

reaction, reaction energy (kcal/mol)
CCC1C[CH+]CCC1>>CC[C+]1CCCCC1,-14.8
CCC1C[CH+]CCC1>>C=CCCCC[CH+]C,19.8
ClCC1C[CH+]CCC1>>C1C[C@@H]2C[Cl+][C@H](C1)C2,-13.0
ClCC1C[CH+]CCC1>>ClC[C+]1CCCCC1,-8.4
ClCC1C[CH+]CCC1>>ClCC1[CH+]CCCC1,5.3
ClCC1C[CH+]CCC1>>ClCC1CC[CH+]CC1,2.6